Easiest reactions found, calculated (gas phase, electronic energies; machine-learned potential, ±3 kJ/mol)

# CNC1=C=NOCC1O

| product | barrier (kJ/mol) | reaction energy (kJ/mol) | kind |
|---|---|---|---|
| CNC#CNOCC=O | 161 | 26 |  |